Easiest reactions found, calculated (electronic energies, gas phase; products apart, ions in contact; closed-shell steps only; machine-learned potential)

**C=CC(N/C=C\F)C(F)F**
  N=CC(F)C/C=C/C(F)F   reaction energy -9.3 ± 0.7 kcal/mol, barrier 43.1 ± 0.7 kcal/mol  ([3,3] sigmatropic shift)
  C=CC(N[C]CF)C(F)F   reaction energy +26.6 ± 0.7 kcal/mol, barrier 57.7 ± 0.7 kcal/mol  ([1,2] hydrogen shift)
  C/C=C/C(F)F.N=C=CF   reaction energy +30.1 ± 0.7 kcal/mol, barrier 66.8 ± 0.7 kcal/mol
  C=C/C(=C\F)N/C=C\F.F   reaction energy +15.8 ± 0.7 kcal/mol, barrier 72.0 ± 0.7 kcal/mol  (loss of hydrogen fluoride)
  C=CC(/N=C/CF)C(F)F   reaction energy -1.5 ± 0.7 kcal/mol, barrier 82.7 ± 0.8 kcal/mol
  FC(F)[C@@H]1N[C@@H]2[C@H]1C[C@@H]2F   reaction energy +5.1 ± 0.7 kcal/mol, barrier 90.1 ± 0.7 kcal/mol

**C=CC(N/C=C/[SiH3])C1CC1**
  C=CC(/N=C/C[SiH3])C1CC1   reaction energy -0.9 ± 0.7 kcal/mol, barrier 63.8 ± 0.7 kcal/mol  ([1,3] hydrogen shift)
  C/C=C/N/C=C/[SiH3].C1=CC1   reaction energy +47.5 ± 0.7 kcal/mol, barrier 70.3 ± 0.7 kcal/mol
  C=C/C=C/CCC([SiH3])C=N   reaction energy -12.6 ± 0.7 kcal/mol, barrier 72.1 ± 2.1 kcal/mol
  C[C@@H]1[C@@H](C2CC2)N1/C=C/[SiH3]   reaction energy +9.9 ± 0.7 kcal/mol, barrier 74.7 ± 0.7 kcal/mol
  C[C@@H]1[C@H]([SiH3])C=N[C@@H]1C1CC1   reaction energy -18.5 ± 0.7 kcal/mol, barrier 76.3 ± 0.8 kcal/mol

**C=CCN/C=C/C(F)F**
  C=CCC(C=N)C(F)F   reaction energy -5.0 ± 0.6 kcal/mol, barrier 38.4 ± 0.6 kcal/mol  ([3,3] sigmatropic shift)
  C=CC.N=C=CC(F)F   reaction energy +23.9 ± 0.6 kcal/mol, barrier 65.7 ± 0.6 kcal/mol  (loss of propene)
  C=C=C.N=CCC(F)F   reaction energy +29.2 ± 0.6 kcal/mol, barrier 71.9 ± 0.6 kcal/mol
  FC(F)C1CC=CNC1   reaction energy -21.4 ± 0.6 kcal/mol, barrier 74.8 ± 0.6 kcal/mol

**C=C[C@@H](N/C=C\C)[C@H]1CO1**
  C[C@H](C=N)C/C=C\[C@H]1CO1   reaction energy -6.8 ± 0.7 kcal/mol, barrier 36.3 ± 0.7 kcal/mol  ([3,3] sigmatropic shift)
  C[C@H](C=N)C/C=C/[C@H]1CO1   reaction energy -8.2 ± 0.7 kcal/mol, barrier 43.3 ± 0.8 kcal/mol  ([3,3] sigmatropic shift)
  C=CC(CC=O)N/C=C\C   reaction energy -22.6 ± 0.7 kcal/mol, barrier 61.7 ± 2.1 kcal/mol
  C=CC(N/C=C\C)C(C)=O   reaction energy -27.2 ± 0.7 kcal/mol, barrier 63.9 ± 2.1 kcal/mol
  C=C=CC1CO1.CCC=N   reaction energy +27.1 ± 0.7 kcal/mol, barrier 66.9 ± 0.7 kcal/mol

**C=CCN/C=C/C(=O)O**
  C=CCC(C=N)C(=O)O   reaction energy +0.9 ± 0.6 kcal/mol, barrier 43.0 ± 0.6 kcal/mol  ([3,3] sigmatropic shift)
  C=CCNC=C.O=C=O   reaction energy +2.0 ± 0.6 kcal/mol, barrier 59.3 ± 0.6 kcal/mol  (loss of carbon dioxide)
  O=C(O)C1C=NCCC1   reaction energy -16.2 ± 0.6 kcal/mol, barrier 64.7 ± 0.7 kcal/mol
  C[C@@H]1CN=C[C@@H]1C(=O)O   reaction energy -15.9 ± 0.6 kcal/mol, barrier 73.4 ± 0.7 kcal/mol
  C=CCNC=C=C=O.O   reaction energy +43.6 ± 0.6 kcal/mol, barrier 77.6 ± 0.6 kcal/mol  (loss of water)

**C=CC(N/C=C/C(F)(F)F)OC(F)(F)F**
  N=CC(C/C=C/OC(F)(F)F)C(F)(F)F   reaction energy -1.8 ± 1.1 kcal/mol, barrier 44.1 ± 1.1 kcal/mol  ([3,3] sigmatropic shift)
  C=CC(/N=C/CC(F)(F)F)OC(F)(F)F   reaction energy -1.7 ± 1.1 kcal/mol, barrier 65.3 ± 1.1 kcal/mol  ([1,3] hydrogen shift)
  C[C@@H]1[C@@H](OC(F)(F)F)N=C[C@@H]1C(F)(F)F   reaction energy -20.9 ± 1.1 kcal/mol, barrier 77.2 ± 1.1 kcal/mol

**C[C@@H]1CO[C@@H]1P**
  CC(C=P)CO   reaction energy -12.3 ± 0.4 kcal/mol, barrier 44.9 ± 0.4 kcal/mol
  C/C=C\P.C=O   reaction energy +8.8 ± 0.4 kcal/mol, barrier 60.8 ± 2.1 kcal/mol  (retro-[2+2] cycloaddition)
  CC1COC=[PH2]1   reaction energy +31.3 ± 0.4 kcal/mol, barrier 64.2 ± 2.0 kcal/mol  ([1,2] shift of a group)
  C=CC.O=CP   reaction energy +6.3 ± 0.4 kcal/mol, barrier 64.6 ± 0.5 kcal/mol  (retro-[2+2] cycloaddition)
  CCCOC=P   reaction energy -8.9 ± 0.4 kcal/mol, barrier 65.6 ± 2.0 kcal/mol

**C=CC(N/C=C/CCO)C(=C)C**
  C=C1CCCC1N/C=C/CCO   reaction energy -15.9 ± 0.8 kcal/mol, barrier 71.2 ± 2.2 kcal/mol

**C=C(F)N(C#N)NC**
  C/C(F)=N/C#N.C=N   reaction energy -18.7 ± 0.6 kcal/mol, barrier 35.3 ± 0.6 kcal/mol
  C/C(F)=N\C#N.C=N   reaction energy -17.9 ± 0.6 kcal/mol, barrier 36.0 ± 0.6 kcal/mol
  C=C(F)N=C=N.C=N   reaction energy -4.2 ± 0.6 kcal/mol, barrier 41.1 ± 0.6 kcal/mol
  CN/N=C(\F)CC#N   reaction energy -23.2 ± 0.6 kcal/mol, barrier 53.6 ± 0.6 kcal/mol  ([1,3] shift of a group)
  C#CF.CNN=C=N   reaction energy +58.6 ± 0.6 kcal/mol, barrier 82.6 ± 0.6 kcal/mol

**CNC1=CC1(Br)CN**
  C/[NH+]=C1C=C\1CN.[Br-]   reaction energy -0.3 ± 0.6 kcal/mol, barrier 6.8 ± 0.7 kcal/mol  (dissociation)
  CN[C@@]12C[C@]1(Br)CN2   reaction energy -2.0 ± 0.6 kcal/mol, barrier 55.7 ± 0.6 kcal/mol
  CN=C=CC(Br)CN   reaction energy -19.2 ± 0.6 kcal/mol, barrier 80.6 ± 0.6 kcal/mol

**C=CC(N/C=C\C(F)(F)F)NC(C)=O**
  C=C/C=[NH+]/C(C)=O.[NH-]/C=C\C(F)(F)F   reaction energy +57.0 ± 2.2 kcal/mol, barrier 62.8 ± 2.3 kcal/mol  (dissociation)
  C=C[C@@H]1N=C(C)O[C@@H](C(F)(F)F)CN1   reaction energy +16.5 ± 1.0 kcal/mol, barrier 79.2 ± 1.0 kcal/mol
  C=C.CC(=O)/N=C/N/C=C\C(F)(F)F   reaction energy +19.5 ± 1.0 kcal/mol, barrier 90.3 ± 1.0 kcal/mol  (loss of ethylene)

**COC(=O)C(C)(S)CS**
  CO[C@@]1(O)S[C@]1(C)CS   reaction energy +21.9 ± 0.6 kcal/mol, barrier 35.1 ± 0.6 kcal/mol
  CO[C@@]1(O)SC[C@@]1(C)S   reaction energy +19.9 ± 0.7 kcal/mol, barrier 44.2 ± 0.6 kcal/mol
  CC(=S)CS.CO.[C-]#[O+]   reaction energy +37.5 ± 0.6 kcal/mol, barrier 59.9 ± 0.7 kcal/mol
  COC(=O)C(C)=S.CS   reaction energy +25.0 ± 0.6 kcal/mol, barrier 80.5 ± 0.6 kcal/mol  (loss of methanethiol)
  C=S.COC(=O)C(C)S   reaction energy +28.8 ± 0.6 kcal/mol, barrier 80.7 ± 0.7 kcal/mol